Computed activation energies (gas phase, electronic energies; closed-shell steps only; machine-learned potential)

CCOCC(N)Cl
  CCOCC=N.Cl   Ea = 102 ± 2 kJ/mol  (loss of hydrogen chloride)
  CCO/C=C\N.Cl   Ea = 137 ± 2 kJ/mol  (loss of hydrogen chloride)
  C=C.NC(Cl)CO   Ea = 312 ± 2 kJ/mol  (loss of ethylene)
CC/C(=C/O)C1CO1
  CC/C(C=O)=C/CO   Ea = 84 ± 1 kJ/mol
  CC/C(C=O)=C\OC   Ea = 227 ± 1 kJ/mol
  CC/C(=C/O)CC=O   Ea = 228 ± 9 kJ/mol
  CC[C@H](C=O)[C@H]1CO1   Ea = 294 ± 1 kJ/mol  ([1,3] hydrogen shift)
S=C1OCCC2=C1CC2
  C=C1CCOC(=S)C1=C   Ea = 141 ± 3 kJ/mol  (ring opening)
  C=C1CCC1=C=S.C=O   Ea = 263 ± 3 kJ/mol  (retro-[4+2] cycloaddition)
  SC1=C2CCC2=CCO1   Ea = 278 ± 3 kJ/mol  ([1,5] hydrogen shift)
  OC/C=C1/CCC1=C=S   Ea = 285 ± 3 kJ/mol
  O=CCC1CCC1=C=S   Ea = 300 ± 3 kJ/mol
  C=CC1=C(C(=O)S)CC1   Ea = 309 ± 3 kJ/mol
  C=CC1=C(C(O)=S)CC1   Ea = 314 ± 3 kJ/mol
  C1CC23CC[C-]4[S+]2C43O1   Ea = 346 ± 3 kJ/mol
C=N[C@]1(C)CCC[Si@H](C)O1
  C=CC[SiH](C)O/C(C)=N\C   Ea = 233 ± 3 kJ/mol